Calculated reactions (gas phase, no zero-point energy; relative to separate molecules; products apart, ions in contact; closed-shell steps only)

C#C[CH:1]1[BH-:2]2[CH:3]1[NH+:4]2C → C#C/[CH:1]=[CH:3]\[BH:2][NH:4]C (rearrangement): broken C1-B2, C3-N4; reaction energy -50.6 ± 0.5 kcal/mol, Ea = 22.5 ± 0.5 kcal/mol

* * *

CCP(S)C[SH:1].N1[C@H]2[C@H]([C:3]#[N:2])N12 → CCP(S)C[S:1][C:3]([C@H]1[C@@H]2NN21)=[NH:2] (addition): broken S1-H4; formed S1-C3, H4-N2; reaction energy -8.5 ± 0.8 kcal/mol, Ea = 49.2 ± 0.8 kcal/mol

* * *

CCC(/N=C\[NH2:2])=[CH2:1] → CC/C(=N/C=[NH:2])[CH3:1] ([1,5] hydrogen shift): broken N2-H3; formed C1-H3; reaction energy 0.7 ± 0.5 kcal/mol, Ea = 30.9 ± 0.5 kcal/mol

CC[C:2](=[CH2:1])/[N:3]=C\[NH2:4] → CC[CH:2]1[CH2:1][N:3]1C=[NH:4] (rearrangement): broken N4-H5; formed C1-N3, C2-H5; reaction energy 17.9 ± 0.5 kcal/mol, Ea = 70.8 ± 2.1 kcal/mol

C=C(CC)/[N:1]=[CH:2]\N → C=C(CC)[NH:1][C:2]N ([1,2] hydrogen shift): broken C2-H3; formed N1-H3; reaction energy 23.0 ± 0.5 kcal/mol, Ea = 73.1 ± 0.5 kcal/mol

C=[C:1](/N=C\[NH2:3])[CH2:2]C → C=[C:1]=NC=[NH:3].C[CH3:2] (loss of ethane): broken C1-C2, N3-H4; formed C2-H4; reaction energy 35.0 ± 0.5 kcal/mol, Ea = 77.4 ± 0.5 kcal/mol

C=C(CC)/[N:1]=C\[NH2:2] → C=C(CC)[NH:1]C=[NH:2] (rearrangement): broken N2-H3; formed N1-H3; reaction energy 0.1 ± 0.5 kcal/mol, Ea = 78.2 ± 0.5 kcal/mol

* * *

C[C:1]1(N)[O:2][CH2:3][C:4]1(Br)Br → C[C:1](N)=[C:4](Br)Br.[O:2]=[CH2:3] (retro-[2+2] cycloaddition): broken C1-O2, C3-C4; reaction energy 15.5 ± 0.6 kcal/mol, Ea = 38.1 ± 0.6 kcal/mol

N[C:2]1([CH3:1])C(Br)(Br)C[O:3]1 → N[C:2](C(Br)(Br)C[OH:3])=[CH2:1] (rearrangement): broken C1-H4, C2-O3; formed O3-H4; reaction energy -3.1 ± 0.6 kcal/mol, Ea = 40.3 ± 0.6 kcal/mol

C[C:1]1(N)[O:2][CH2:3][C:4]1(Br)Br → Br[C:4](Br)=[CH2:3].C[C:1](N)=[O:2] (retro-[2+2] cycloaddition): broken C1-C4, O2-C3; reaction energy -5.6 ± 0.6 kcal/mol, Ea = 46.9 ± 0.6 kcal/mol

C[C:1]1([NH2:2])C(Br)(Br)C[O:3]1 → C[C:1](C(Br)(Br)C[OH:3])=[NH:2] (rearrangement): broken C1-O3, N2-H4; formed O3-H4; reaction energy -6.3 ± 0.6 kcal/mol, Ea = 55.9 ± 0.6 kcal/mol

C[C:1]1(N)[O:2][CH2:3][C:4]1(Br)[Br:5] → C[C:1](=[NH2+])[CH:4](Br)[CH:3]=[O:2].[Br-:5] (loss of bromide): broken C1-O2, C3-H6, C4-Br5; formed C4-H6; reaction energy -4.1 ± 0.6 kcal/mol, Ea = 62.8 ± 0.6 kcal/mol

* * *

C=C(F)C1=C(C=[S:1])[CH2:2][O:3]1 → C=C(F)C(C1=C[S:1][CH2:2]1)=[O:3] ([1,5] shift of a group): broken C2-O3; formed S1-C2; reaction energy -19.0 ± 0.7 kcal/mol, Ea = 20.0 ± 0.6 kcal/mol

FC(C1=C([CH:2]=S)CO1)=[CH2:1] → F/C(=C1\OCC1=[C:2]=S)[CH3:1] ([1,5] hydrogen shift): broken C2-H3; formed C1-H3; reaction energy 10.0 ± 0.6 kcal/mol, Ea = 47.3 ± 0.6 kcal/mol

F[C:2](=[CH2:1])[C:3]1=C(C=[S:4])CO1 → F[C@:2]12[CH2:1][C@:3]13OCC3=C[S:4]2 (rearrangement): formed C1-C3, C2-S4; reaction energy 20.1 ± 0.6 kcal/mol, Ea = 49.1 ± 0.6 kcal/mol

FC(C1=[C:2]([CH:3]=[S:4])CO1)=[CH2:1] → FC1=C2OC[C@:2]23[C@H:3]([CH2:1]1)[S:4]3 (rearrangement): formed C1-C3, C2-S4; reaction energy 14.1 ± 0.6 kcal/mol, Ea = 60.1 ± 0.6 kcal/mol

* * *

CCCO[N:1]1[CH2:2]C[CH2:3]1 → CCCO/[N:1]=[CH:2]/C[CH3:3] (rearrangement): broken N1-C3, C2-H4; formed C3-H4; reaction energy -19.4 ± 0.6 kcal/mol, Ea = 61.4 ± 2.1 kcal/mol

CCC[O:1][N:2]1CC[CH2:3]1 → C1C[CH:3]=[N:2]1.CCC[OH:1] (fragmentation): broken O1-N2, C3-H4; formed O1-H4; reaction energy -13.6 ± 0.6 kcal/mol, Ea = 62.5 ± 0.6 kcal/mol